Isomers, calculated energies in kcal/mol (gas phase, no zero-point energy; best shapes found; from a machine-learned potential)

C=C1N=CC(C(=C)C#N)=N1  0
C=C1N=C(C(=C)C#N)[C]N1  34 ± 1
C=C=NC(=C=N)C(=C)C#N  43 ± 1
C=C(C#N)C1=C=NC(C)=N1  62 ± 2

BOC#C/C(C=N)=C\C=N  0
BOC#C/C(C=N)=C/C=N  1 ± 1
BOC#CC1(C=N)C=CN1  26 ± 1
BOC#C[C@@]12N=C[C@@H]1[C@@H]2N  39 ± 1

C=C1C[N+]([O-])=C1O  0
C=C1CC1(O)N=O  23 ± 1
O=NCC1=C(O)C1  42 ± 1

CS(=O)C[O-]  0
COCS[O-]  5 ± 1
C=S([O-])CO  11 ± 1
C/S([O-])=C/O  27 ± 1
C/S([O-])=C\O  28 ± 1
[CH2-]OS(C)=O  42 ± 1